Substituent effects on [R]C#C with hydroxylamine (addition), computed (gas phase, no zero-point energy; relative to separate molecules; closed-shell steps only; lowest routes found; ±0.6 kcal/mol)

R = 2-thienyl: C#Cc1cccs1.NO → C=C(ON)c1cccs1

barrier relative to R = H, reaction energy (kcal/mol)
bromo: -6.2, -38.1
trifluoromethoxy: -8.5, -45.7
H: 0.0, -33.0
2-thienyl: 1.1, -32.0
benzyl: 1.4, -33.6
(R = H: 48.4 kcal/mol)